Lowest calculated barriers found (gas phase, electronic energies; reactants and products apart; closed-shell steps only; machine-learned potential)

From C=C(O[SiH2]C)OPOC

| product | barrier (eV) | reaction energy (eV) |
|---|---|---|
| C=C=O.COPO[SiH2]C | 1.56 ± 0.03 | 0.38 ± 0.03 |
| C=[SiH2].COPOC(C)=O | 2.62 ± 0.03 | 2.25 ± 0.03 |
| C=C(O[SiH2]OC)OPC | 3.05 ± 0.03 | -0.41 ± 0.03 |
| C=CO[SiH2]C.COP=O | 3.26 ± 0.03 | -0.25 ± 0.03 |
| C[SiH2]OC1(C)COPO1 | 3.30 ± 0.03 | -0.89 ± 0.03 |
| C=COPOC.C[SiH]=O | 3.57 ± 0.03 | 1.38 ± 0.03 |

* * *

From C=C1CC(N)C=N1

| product | barrier (eV) | reaction energy (eV) |
|---|---|---|
| C=C1CC2(N)CN12 | 2.66 ± 0.02 | 1.52 ± 0.02 |
| C=C(C)/N=C\C=N | 2.70 ± 0.02 | 0.63 ± 0.02 |
| C=C1C=CC=N1.N | 2.78 ± 0.02 | 0.35 ± 0.02 |
| CC1=NC=C(N)C1 | 2.88 ± 0.02 | -0.34 ± 0.02 |
| NCC1=NC=CC1 | 3.66 ± 0.02 | -0.10 ± 0.02 |

* * *

From C=CSC(O)S.CC1=C=NCN1

| product | barrier (eV) | reaction energy (eV) |
|---|---|---|
| C[C@]12NCN=C1C[C@@H]2S[C@@H](O)S | 0.15 ± 0.04 | -2.48 ± 0.04 |

* * *

From O=NCC(/C=N/S)CO

| product | barrier (eV) | reaction energy (eV) |
|---|---|---|
| C=O.O=NC/C=C/NS | 1.74 ± 0.03 | 1.10 ± 0.03 |
| C=NO.O/C=C/C=N/S | 2.20 ± 0.03 | 0.15 ± 0.03 |
| OCC(C#[N+]S)C[N-]O | 2.27 ± 0.09 | 1.90 ± 0.09 |
| C=C(/C=N/S)CN=O.O | 2.57 ± 0.03 | 0.39 ± 0.03 |
| OCC(/C=N/O)/C=N/S | 2.64 ± 0.03 | -0.59 ± 0.03 |
| O=NC[C@H]1CO[C@H]1NS | 2.66 ± 0.03 | 0.56 ± 0.03 |
| C=O.O=NCC/C=N/S | 4.30 ± 0.03 | 0.93 ± 0.03 |

* * *

From C=C(C#CCF)/N=N/C

| product | barrier (eV) | reaction energy (eV) |
|---|---|---|
| C=NN1C(=C)/C1=C\CF | 2.70 ± 0.03 | 0.83 ± 0.03 |
| C=NNC(=C)C#CCF | 2.93 ± 0.03 | -0.01 ± 0.03 |
| C/N=N/C1=C(/C=C\F)C1 | 3.33 ± 0.03 | 0.86 ± 0.03 |

* * *

From C[C@H]1CC[C@@H]1PN

| product | barrier (eV) | reaction energy (eV) |
|---|---|---|
| CC1CCC=[PH]1N | 2.73 ± 0.09 | 0.30 ± 0.02 |
| CC1CCC1=P.N | 2.77 ± 0.02 | 1.13 ± 0.02 |

* * *

From NC1=C=NC(=O)C1

| product | barrier (eV) | reaction energy (eV) |
|---|---|---|
| C=C(N)C#N.[C-]#[O+] | 0.57 ± 0.09 | -2.00 ± 0.09 |
| N=C1C=NC(=O)C1 | 0.77 ± 0.09 | -2.39 ± 0.09 |
| N#CC(N)C=C=O | 2.32 ± 0.09 | -1.74 ± 0.09 |
| NC1=C=NC(O)=C1 | 2.72 ± 0.09 | 0.36 ± 0.09 |

* * *

From NC(C(=O)Br)N(S)/C=C\F

| product | barrier (eV) | reaction energy (eV) |
|---|---|---|
| FC/C=N/S.N=CC(=O)Br | 1.90 ± 0.04 | 0.59 ± 0.03 |

* * *

From CN1SC(C)(C)OC12C=N2

| product | barrier (eV) | reaction energy (eV) |
|---|---|---|
| CN1SC(C)(C)OC1=C=N | 2.67 ± 0.03 | -0.13 ± 0.03 |
| CN1SC(C)(C)OC2=NC21 | 2.75 ± 0.03 | 0.41 ± 0.03 |
| C=NSC(C)(C)OC1=NC1 | 2.75 ± 0.03 | 0.38 ± 0.03 |
| C=C(C)SN(C)C1(O)C=N1 | 2.91 ± 0.03 | 0.45 ± 0.03 |

* * *

From CCC(C)C(C)=N

| product | barrier (eV) | reaction energy (eV) |
|---|---|---|
| C=C(N)C(C)CC | 2.93 ± 0.02 | 0.16 ± 0.02 |
| CC/C(C)=C(\C)N | 3.07 ± 0.02 | 0.16 ± 0.02 |
| CC[C@]1(C)N[C@@H]1C | 3.44 ± 0.09 | 0.69 ± 0.02 |
| C.CCC(C)C#N | 4.26 ± 0.02 | 0.10 ± 0.02 |
| CC#N.CCCC | 4.30 ± 0.02 | 0.24 ± 0.02 |

* * *

From C=CC(C)(P)C(C)C

| product | barrier (eV) | reaction energy (eV) |
|---|---|---|
| CC(C)[C@]1(C)P[C@@H]1C | 2.56 ± 0.09 | -0.33 ± 0.02 |
| CC(C)[C@]1(C)P[C@H]1C | 2.57 ± 0.09 | -0.34 ± 0.02 |
| C=CC(C)=P.CCC | 3.70 ± 0.02 | 0.66 ± 0.02 |
| CC(C)[C@]1(P)C[C@@H]1C | 3.77 ± 0.09 | 0.16 ± 0.02 |
| C=C.CC(=P)C(C)C | 4.07 ± 0.03 | 0.93 ± 0.02 |
| C[C@H]1C[C@@H](C)[C@@]1(C)P | 4.28 ± 0.02 | -0.03 ± 0.02 |

* * *

From C=C(C(C)C)C(C)C#CCC

| product | barrier (eV) | reaction energy (eV) |
|---|---|---|
| C#CC(C)C#CCC.CCC | 5.02 ± 0.02 | 1.66 ± 0.02 |